Isomers, calculated energies in kcal/mol (gas phase, electronic energies; best shapes found; from a machine-learned potential, ±0.6 kcal/mol)

isomer,energy
CNC(=O)SC(C)C,0.0
CNC(=S)OC(C)C,9.0
C/N=C(/O)SC(C)C,16.8
COC(=N)SC(C)C,20.9

isomer,energy
C/C=C(\C=S)N=C=O,0.0
C=C/C(=C/S)N=C=O,1.7
O=C1NC2=CCC2S1,8.8
O=C=NC1=CCC1S,11.8
O=C=N[C@]12CC[C@H]1S2,12.9
OC1=NC2=CCC2S1,21.5
O=CN=C=CCC=S,34.7

isomer,energy
CCC(C)=C=C(Cl)Cl,0.0
C[C@@H](C#CCl)[C@H](C)Cl,2.5
CCC(C)(Cl)C#CCl,4.1
C[C@]12CC[C@@H](Cl)[C-]1[Cl+]2,34.6

isomer,energy
C=CC(=O)COC(=O)CC,0.0
C=C(C=O)COC(=O)CC,0.9
CCC(=O)OC[C@]12C[C@H]1O2,56.3

isomer,energy
C=C/C(=C\C)ON=C,0.0
C=CC(=C)CCN=O,5.8
C=CC1(ON=C)CC1,11.1
O=NCCC=C1CC1,25.7

isomer,energy
C=C1OC(C(=O)CC)CS1,0.0
CC/C(=C\CS)OC=C=O,36.9
CC/C(=C/CS)OC=C=O,37.9
C#COC(CS)C(=O)CC,45.7
CCC(=O)C1CSC[C]O1,51.4
C#CO/C(CS)=C(/O)CC,57.0